Calculated reaction energies (electronic energies, gas phase; relative to separate molecules; ±3 kJ/mol)

# C=COC.COC(=O)OCCl
→ COC(CC(=O)OCCl)OC: ΔE = -64 kJ/mol
→ CCC(OC)OC(=O)OCCl: ΔE = -125 kJ/mol
→ COC(=O)OC(CCCl)OC: ΔE = -127 kJ/mol
→ COC(CC=O)(OC)OCCl: ΔE = -7 kJ/mol
→ COCCC(Cl)OC(=O)OC: ΔE = -103 kJ/mol